Computed activation energies (electronic energies, gas phase; closed-shell steps only)

Reactions of C[C@H]1[C@H](C)C12C[C@H]2F
* C=CC1(F)[C@@H](C)[C@@H]1C, activation energy 267 ± 2 kJ/mol
* C[C@@H]1C(=CCF)[C@H]1C, activation energy 280 ± 9 kJ/mol
* C=C[C@@]1(CC)C[C@H]1F, activation energy 298 ± 9 kJ/mol
* C[C@H](F)[C@H](C)C1=CC1, activation energy 341 ± 2 kJ/mol
* CC1=C([C@@H](C)F)[C@H]1C, activation energy 363 ± 9 kJ/mol
* CC[C@H](C)C1=C[C@H]1F, activation energy 376 ± 9 kJ/mol
* CCC(C)C1=C(F)C1, activation energy 398 ± 9 kJ/mol
Reactions of C=C1CC=C=C(C)NO1
* CC(=N)C1=CCC(=O)C1, activation energy 47 ± 3 kJ/mol
* CC(=O)C/C=C1N=C\1C, activation energy 250 ± 3 kJ/mol
Reactions of CC1N=CN=C=C1C=O
* C#N.C/C=C(\C#N)C=O, activation energy 44 ± 3 kJ/mol
* C/C=N/C=N\C#CC=O, activation energy 67 ± 3 kJ/mol
* C/C=N\C=N/C#CC=O, activation energy 89 ± 3 kJ/mol
* CC1=C(C=O)[C]N=CN1, activation energy 233 ± 3 kJ/mol
* CC1C#CN=CN1C=O, activation energy 312 ± 3 kJ/mol
Reactions of C=C(BC)/C(Cl)=C/BCCl
* CBC1=C(Cl)C(BCCl)C1, activation energy 156 ± 3 kJ/mol
* C=C(BC)C1(Cl)CB1CCl, activation energy 250 ± 3 kJ/mol
Reactions of CBC(C)=C=C(F)S
* CB/C(C)=C/C(F)=S, activation energy 180 ± 3 kJ/mol
* CB1C(C)=C1C(F)S, activation energy 188 ± 3 kJ/mol
* CBC(C)=C=C=S.F, activation energy 203 ± 2 kJ/mol
* BC.CC#CC(F)=S, activation energy 233 ± 2 kJ/mol
* C=C(BC)C#CS.F, activation energy 280 ± 3 kJ/mol
* C.CBC#CC(F)=S, activation energy 303 ± 2 kJ/mol
Reactions of O=N[C@]12C[C@H]1CCP2Cl
* ClP1CCC2CON=C21, activation energy 113 ± 9 kJ/mol
* ClP1CCC2CC1=NO2, activation energy 124 ± 3 kJ/mol
* O/N=C1/CC=CCP1Cl, activation energy 178 ± 3 kJ/mol
* Cl.O=N[C@]12C[C@H]1CC=P2, activation energy 246 ± 3 kJ/mol